Isomers, calculated energies in kcal/mol (gas phase, no zero-point energy; best shapes found; ±0.6 kcal/mol)

| isomer | energy |
|---|---|
| O=C1SNCC1(O)F | 0.0 |
| CNSC(=O)C(=O)F | 7.1 |
| O/C(F)=C1\OCNS1 | 32.4 |

| isomer | energy |
|---|---|
| C=C(C)C(F)(CO)C(C)=O | 0.0 |
| CC(=O)C1(F)COC1(C)C | 5.6 |
| C=C(C)C(F)(CO)C(=C)O | 13.4 |
| C=C1C[C@](C)(O)[C@@]1(F)CO | 16.8 |

| isomer | energy |
|---|---|
| CNC1N=C(F)CO1 | 0.0 |
| CN/C=N/C(F)C=O | 0.2 |
| C/N=C/N=C(/F)CO | 5.1 |
| C/N=C\OCC(=N)F | 7.1 |

| isomer | energy |
|---|---|
| N/N=C(N)/C=C/N=C\F | 0.0 |
| N=C(/C=C\N=C/F)NN | 5.2 |
| NNC(N)=C=C/N=C\F | 34.9 |
| [NH-]C(=C=C/N=C\F)[NH2+]N | 66.4 |

| isomer | energy |
|---|---|
| CC(C)(C)C(=O)S | 0.0 |
| CC(C)(C)C(O)=S | 2.1 |
| CSC(O)=C(C)C | 18.2 |

| isomer | energy |
|---|---|
| C=C/C=C/N=N | 0.0 |
| C=C/C=C\N=N | 0.7 |
| N/N=C1/C=CC1 | 7.1 |
| N=NC1C=CC1 | 14.8 |
| NN1[C@H]2C=C[C@H]21 | 45.8 |